Calculated reactions, lowest barriers found (electronic energies, gas phase; relative to separate molecules; from a machine-learned potential, ±0.3 kcal/mol)

{"reactant": "C=C=O.CC(=O)O", "reactions_kcal_mol": [{"product": "C=C(O)OC(C)=O", "barrier": 9.7, "reaction_energy": -7.7, "type": "addition"}, {"product": "CC(=O)OC(C)=O", "barrier": 13.4, "reaction_energy": -25.2, "type": "addition"}]}